Loss of ammonia: 6 computed examples (gas phase, no zero-point energy; products apart; closed-shell steps only; machine-learned potential, ±0.6 kcal/mol)

(reaction energy, barrier; kcal/mol)
C=CC(N)(P)NC>>C=C/C(P)=N\C.N  +11  59
CC(C)/C(CN)=C(/N)O>>C=C(C(=N)O)C(C)C.N  0  31
N[C@H]1CCC[C@]1(N)F>>N.NC1(F)C=CCC1  +16  70
CCC(C=O)(CC)SC(C)N>>C=CSC(C=O)(CC)CC.N  +14  72
CCC1(N)CCCC1>>CC=C1CCCC1.N  +15  77
C[C@@H](CN)[C@H](C)O>>C=C(C)C(C)O.N  +15  78